[3+2] cycloaddition, calculated (gas phase, electronic energies; relative to the pair in contact; closed-shell steps only; ±0.8 kcal/mol)

reaction energy, barrier in kcal/mol
CC(=O)NNC(C)=O.[N-]=[N+]=[N-] | CC(=O)NNC1(C)[N-]N=NO1 | 40.8 | 43.0
CC(=O)Nc1cccs1.[N-]=[N+]=[N-] | CC(=O)N[C@]12N=N[N-][C@H]1C=CS2 | 24.8 | 48.6
CC(N)=O.[N-]=[N+]=[N-] | CC1(N)[N-]N=NO1 | 47.6 | 50.1
CC(N)=O.[N-]=[N+]=[N-] | CC1(N)N=N[N-]O1 | 47.4 | 50.1
CC(=O)Nc1ccccc1.[N-]=[N+]=[N-] | CC(=O)N[C@]12C=CC=C[C@H]1[N-]N=N2 | 41.6 | 55.2